Hydrogen transfer between molecules, calculated reaction energy and barrier (gas phase, no zero-point energy; relative to separate molecules; products in contact; closed-shell steps only)

reaction energy, barrier in eV
C#C/C(F)=C\N.C=C(N)C=C=N → C#CC(F)=C=[NH2+].C=C(N)/C=C/[NH-]: 2.31 ± 0.09, 2.69 ± 0.10
N=C/C(Cl)=C\N.O=C(S)C1CN1 → N=CC(Cl)C=[NH2+].O=C([S-])C1CN1: 0.59 ± 0.04, 1.17 ± 0.04
FC(F)(F)CS.[CH2-][S+](C)C → C[S+](C)C.FC(F)(F)C[S-]: -0.88 ± 0.03, -0.23 ± 0.03
N=C/C(Cl)=C\N.O=C(S)C1CN1 → O=C(S)C1C=[NH+]1.[NH-]/C=C(/Cl)CN: 2.93 ± 0.09, 2.97 ± 0.09
C1=CN=CCC1.N/C=C(/S)CO → C1=C[N-]CCC1.[NH2+]=CC(=S)CO: 0.96 ± 0.09, 1.28 ± 0.09
C=CC(C)=O.[CH2-][S+](C)C → C=CC(=C)[O-].C[S+](C)C: -0.12 ± 0.03, 0.60 ± 0.03
O=C=C=CCBr.SSCC1CO1 → [O+]#C/C=C\CBr.[S-]SCC1CO1: 0.27 ± 0.09, 0.71 ± 0.09
C=CC(C)=O.[CH2-][S+](C)C → C=C=C(C)[O-].C[S+](C)C: 0.42 ± 0.03, 1.15 ± 0.03